Calculated reactions, lowest barriers found (gas phase, no zero-point energy; relative to separate molecules; products apart, ions in contact; closed-shell steps only)

CC1CON=C(F)C1

| product | reaction energy (kcal/mol) | barrier (kcal/mol) | kind |
|---|---|---|---|
| C=C(F)N=O.C=CC | +51.7 ± 0.6 | 67.8 ± 0.6 | retro-[4+2] cycloaddition |
| CC(C=O)CC(=N)F | -34.0 ± 0.6 | 80.9 ± 0.6 |  |
| C=C(C)C/C(F)=N\O | +8.1 ± 0.6 | 82.7 ± 0.6 |  |
| C=C(C)CC(F)N=O | +26.0 ± 0.6 | 87.7 ± 0.6 |  |
| CC1C=C=NOC1.F | +57.4 ± 0.6 | 93.1 ± 0.6 | loss of hydrogen fluoride |
| CC(C)/C=C(/F)N=O | +25.2 ± 0.6 | 97.5 ± 2.1 |  |

---

CPNC(C)O.CSc1ncco1

| product | reaction energy (kcal/mol) | barrier (kcal/mol) | kind |
|---|---|---|---|
| CSC1=N[C@H](P(C)N[C@H](C)O)CO1 | -18.4 ± 0.9 | 40.4 ± 0.9 | addition |
| CSC1=NC[C@H](P(C)N[C@@H](C)O)O1 | -17.8 ± 0.9 | 41.5 ± 0.9 | addition |
| CSC1=NC[C@H](P(C)N[C@H](C)O)O1 | -16.4 ± 0.9 | 50.1 ± 0.9 | addition |
| CS[C@H]1OC=CN1P(C)N[C@@H](C)O | -11.3 ± 0.9 | 57.4 ± 0.9 | addition |

---

C/C=C/CCO.CC(=O)C1N=N1

| product | reaction energy (kcal/mol) | barrier (kcal/mol) | kind |
|---|---|---|---|
| CCC(CCO)N1N=C1C(C)=O | +1.7 ± 0.8 | 41.9 ± 0.9 | addition |
| CC(=O)C1=NN1C(C)CCCO | +0.8 ± 0.9 | 42.9 ± 0.9 | addition |

---

CC1=CN=CNC1O

| product | reaction energy (kcal/mol) | barrier (kcal/mol) | kind |
|---|---|---|---|
| Cc1cncnc1.O | -4.8 ± 0.6 | 41.9 ± 0.6 | loss of water |
| CC(/C=N\C=N)=C\O | +23.8 ± 0.6 | 41.9 ± 0.6 | ring opening |
| CC(/C=N\C=N)=C/O | +21.8 ± 0.6 | 45.9 ± 0.6 | ring opening |
| C[C@H]1C=NC=N[C@@H]1O | +9.5 ± 0.6 | 56.4 ± 0.6 | [1,5] hydrogen shift |
| C/C(C=O)=C/NC=N | +7.9 ± 0.6 | 57.5 ± 0.6 |  |
| C[C@H]1C=NC=N[C@H]1O | +10.4 ± 0.6 | 57.6 ± 0.6 | [1,5] hydrogen shift |
| CC1=C(O)NCN=C1 | +7.6 ± 0.6 | 61.6 ± 0.6 | [1,5] hydrogen shift |

---

C=C([SiH3])SC.N=C/C(Cl)=C/N

| product | reaction energy (kcal/mol) | barrier (kcal/mol) | kind |
|---|---|---|---|
| C=C([SiH2]N/C=C(/Cl)CN)SC | -34.6 ± 0.8 | 32.1 ± 0.8 | addition |
| C=C([SiH2]N/C=C(\Cl)CN)SC | -35.0 ± 0.8 | 55.3 ± 0.8 | addition |

---

CCC(=N)[C@H](C)[C@](C)(N)F

| product | reaction energy (kcal/mol) | barrier (kcal/mol) | kind |
|---|---|---|---|
| C=C(N)C(C)C(=N)CC.F | +19.3 ± 0.7 | 34.3 ± 0.7 | loss of hydrogen fluoride |
| CCC(=N)C(C)C(C)=N.F | +16.6 ± 0.7 | 40.1 ± 0.7 | loss of hydrogen fluoride |
| C/C=C(\N)CC.C=C(N)F | +33.4 ± 0.7 | 63.4 ± 0.7 |  |
| C=C(F)C(C)C(=N)CC.N | +28.0 ± 0.7 | 84.9 ± 0.7 | loss of ammonia |
| CCC#N.CCC(C)(N)F | +6.2 ± 0.7 | 104.8 ± 2.1 |  |
| CC.C[C@H]1C(=N)N[C@]1(C)F | +22.3 ± 0.7 | 110.1 ± 0.7 | loss of ethane |

---

CCC1=C=NCN1CC

| product | reaction energy (kcal/mol) | barrier (kcal/mol) | kind |
|---|---|---|---|
| CCN1CN=CC12CC2 | -33.1 ± 0.6 | 32.3 ± 0.7 |  |

---

CC1(C)C(=N)CC1F

| product | reaction energy (kcal/mol) | barrier (kcal/mol) | kind |
|---|---|---|---|
| CC1(C)C=CC1=N.F | +16.7 ± 0.6 | 62.4 ± 0.6 | loss of hydrogen fluoride |
| CC1(C)C(N)=CC1F | +2.3 ± 0.6 | 81.6 ± 0.6 | [1,3] hydrogen shift |
| CC(F)C(C)(C)C#N | -21.4 ± 0.6 | 82.8 ± 0.6 |  |
| C=CC(C)(C)C(=N)F | -7.8 ± 0.6 | 84.1 ± 0.6 |  |
| CC(C)C(F)CC#N | -19.7 ± 0.6 | 84.5 ± 0.7 |  |

---

C#C[C@]1([C@H](O)Br)CC1=C

| product | reaction energy (kcal/mol) | barrier (kcal/mol) | kind |
|---|---|---|---|
| Br.C#CC1(C=O)CC1=C | +12.3 ± 0.7 | 27.4 ± 0.7 | loss of hydrogen bromide |
| C=C=C1CC1=C.O=CBr | +20.5 ± 0.6 | 48.3 ± 0.6 |  |
| C#CCC(=C=C)C(O)Br | -5.0 ± 0.6 | 50.0 ± 0.7 |  |
| C#C[C@H](C1=CC1)[C@H](O)Br | +17.3 ± 0.6 | 67.9 ± 0.7 |  |

---

C=C(Cl)CC(C=O)CO

| product | reaction energy (kcal/mol) | barrier (kcal/mol) | kind |
|---|---|---|---|
| C=C(Cl)C/C=C\O.C=O | +26.8 ± 0.6 | 45.6 ± 0.6 | loss of formaldehyde |
| C=C(Cl)C[C@H]1CO[C@H]1O | +10.7 ± 0.6 | 52.2 ± 0.6 |  |
| C=C(C)Cl.O=C/C=C\O | +16.5 ± 0.6 | 54.4 ± 0.6 |  |
| C=C1CC(CO)C=[O+]1.[Cl-] | +36.1 ± 0.7 | 56.1 ± 0.6 | loss of chloride |
| C[C@]1(Cl)C[C@@H](C=O)CO1 | -17.3 ± 0.6 | 57.6 ± 0.6 |  |
| C[C@]1(Cl)C[C@H](C=O)CO1 | -17.6 ± 0.6 | 57.7 ± 0.6 |  |
| O=C1C[C@H](Cl)C[C@H]1CO | -24.9 ± 0.6 | 61.3 ± 0.6 |  |
| CC1(Cl)CC(CO)=CO1 | -8.7 ± 0.6 | 69.7 ± 0.6 |  |
| C=C(Cl)C/C(=C/O)CO | +7.2 ± 0.6 | 72.1 ± 0.6 | [1,3] hydrogen shift |
| O=C[C@H]1COC[C@H](Cl)C1 | -13.2 ± 0.6 | 75.1 ± 0.7 |  |
| C=C(Cl)CCC=O.C=O | +18.8 ± 0.6 | 91.8 ± 0.7 | loss of formaldehyde |

---

CN/C=C/CF.NC=C=NCCl

| product | reaction energy (kcal/mol) | barrier (kcal/mol) | kind |
|---|---|---|---|
| C/N=C/C(CF)/C(=C\N)NCCl | -37.9 ± 0.8 | 14.6 ± 0.8 | addition |
| C/N=C/C(CF)/C(=C/N)NCCl | -39.8 ± 0.8 | 17.5 ± 0.8 | addition |

---

C=C[Si@](C)(C[C@@H](C)N)OC

| product | reaction energy (kcal/mol) | barrier (kcal/mol) | kind |
|---|---|---|---|
| CO[Si@]1(C)CCN[C@H](C)C1 | -13.2 ± 0.7 | 49.9 ± 0.7 |  |
| C.C=C[Si](C)(CC=N)OC | +15.2 ± 0.7 | 86.0 ± 2.1 | loss of methane |
| C=C[Si](C)(C)OC.CC=N | +16.4 ± 0.7 | 100.1 ± 0.7 |  |